Calculated reactions, lowest barriers found (electronic energies, gas phase; products apart; closed-shell steps only)

From O=C(CBr)C(=O)CCCl
- OC1(CCCl)O/C1=C/Br: reaction energy 150 ± 3 kJ/mol; Ea = 237 ± 3 kJ/mol
- C=CC(=O)C(=O)CBr.Cl: reaction energy 74 ± 3 kJ/mol; Ea = 254 ± 3 kJ/mol
- C=C.O=C(Cl)C(=O)CBr: reaction energy 106 ± 3 kJ/mol; Ea = 270 ± 3 kJ/mol
- O=C(CCCl)/C(O)=C\Br: reaction energy 29 ± 3 kJ/mol; Ea = 298 ± 3 kJ/mol
- O=C(CBr)/C(O)=C/CCl: reaction energy 8 ± 3 kJ/mol; Ea = 307 ± 3 kJ/mol
- O=C(CCCl)/C(O)=C/Br: reaction energy 7 ± 3 kJ/mol; Ea = 317 ± 3 kJ/mol
- C=CCl.O=CC(=O)CBr: reaction energy 136 ± 3 kJ/mol; Ea = 326 ± 3 kJ/mol

---

From CCOC#CC(C)(C)N
- C=C.CC(C)(N)C=C=O: reaction energy -49 ± 3 kJ/mol; Ea = 144 ± 3 kJ/mol
- C=C.CC(C)(N)C#CO: reaction energy 81 ± 3 kJ/mol; Ea = 263 ± 3 kJ/mol
- C#COCC.CC(C)=N: reaction energy 75 ± 3 kJ/mol; Ea = 298 ± 3 kJ/mol
- CCOC(C)=C=C(C)N: reaction energy -66 ± 3 kJ/mol; Ea = 315 ± 9 kJ/mol
- CCO/C=C1/NC1(C)C: reaction energy -3 ± 3 kJ/mol; Ea = 334 ± 3 kJ/mol

---

From C=C[C@H](C)[C@]1(S)CS1
- C=CC(C)C(=S)CS: reaction energy -5 ± 2 kJ/mol; Ea = 137 ± 2 kJ/mol
- C=CC(C)C(=[SH+])C[S-]: reaction energy 190 ± 9 kJ/mol; Ea = 193 ± 9 kJ/mol
- C=CC(C)C(=S)SC: reaction energy -31 ± 2 kJ/mol; Ea = 290 ± 2 kJ/mol

---

From CC(C)(SS)N(C#CF)C=O
- CC(C)(S[S-])[N+](=C=CF)C=O: reaction energy 46 ± 9 kJ/mol; Ea = 118 ± 4 kJ/mol
- CC(C)([S-])[N+](=C=C(F)S)C=O: reaction energy 67 ± 3 kJ/mol; Ea = 174 ± 9 kJ/mol
- C[C@]1(SS)C[C@H](F)[C]N1C=O: reaction energy -79 ± 3 kJ/mol; Ea = 209 ± 3 kJ/mol